[4+2] cycloaddition, calculated (electronic energies, gas phase; relative to separate molecules; closed-shell steps only; machine-learned potential, ±3 kJ/mol)

reaction energy in kJ/mol
C1=CCSC=C1.S=CCCOCl | ClOCC[C@H]1S[C@H]2C=C[C@@H]1SC2 | -150
FC#CC1=CC1.FC1=C(S)C1 | FC1=C=C2C[C@H]2[C@]2(F)C[C@]12S | -315
C/C(F)=C\S.CC(C)=NC=S | CC1(C)N=CS[C@](C)(F)[C@H]1S | -148
C=C1C=CC1F.C[SiH2]C(N)=S | C[SiH2][C@]1(N)CC2=C[C@H](S1)[C@H]2F | 74
C#CC(=O)F.CC#CC1=NN1 | CC1=C=C2NN2C(C(=O)F)=C1 | -130
C=C(Cl)SCS.S=C=C=CCl | SCS[C@]1(Cl)CSC#C[C@H]1Cl | -11
C=C(N)SC.CC1C=CC1=S | CS[C@]1(N)CSC2=C[C@H]1[C@H]2C | 46
C=CC(=C)C.CC(=O)N=[N+]=[N-] | C=CC1(C)COC(C)=N[N+]1=[N-] | 87
C1=CCC=C1.CC(=O)N=[N+]=[N-] | CC1=N[N+](=[N-])[C@H]2C=CC[C@H]2O1 | 90
C=CC(=C)C.COC(=O)CC(=O)N=[N+]=[N-] | C=CC1(C)C[N+](=[N-])N=C(CC(=O)OC)O1 | 72
C=CO.CC(=O)N=[N+]=[N-] | CC1=N[N+](=[N-])C(O)CO1 | 54
[N-]=[N+]=NC(=O)CC=O.c1c[nH]cn1 | [N-]=[N+]1N=C(CC=O)O[C@H]2NC=N[C@H]21 | 143